Computed reactions and their energies (electronic energies, gas phase; relative to the pair in contact; products in contact; ±0.6 kcal/mol)

From C[Si](C)(C)C1CN1.[NH4+]
→ C[Si](C)(C)[NH+]1CC1.N: ΔE = -34.5 kcal/mol
→ C.C[Si]1(C)C2C[NH+]21.N: ΔE = 0.8 kcal/mol
→ C=[NH+]C[Si](C)(C)C.N: ΔE = -35.8 kcal/mol